Easiest reactions found, calculated (gas phase, electronic energies; reactants and products apart; closed-shell steps only; machine-learned potential)

Reactant: CC[C@@H]1C[C@@H]1O.FC1(F)NO1
Product: CC/C(=C\O)CNC(O)(F)F
Barrier: 159 ± 9 kJ/mol
Reaction energy: -343 ± 3 kJ/mol


Reactant: C#CC(=C)C(C)(N)CC
Product: C=C=C=C.CCC(C)=N
Barrier: 233 ± 3 kJ/mol
Reaction energy: 109 ± 3 kJ/mol

Reactant: C#CC(=C)C(C)(N)CC
Product: C=C=C1CCCC1(C)N
Barrier: 290 ± 9 kJ/mol
Reaction energy: -70 ± 3 kJ/mol

Reactant: C#CC(=C)C(C)(N)CC
Product: C=C1CCC(C)(N)C1=C
Barrier: 296 ± 9 kJ/mol
Reaction energy: -126 ± 3 kJ/mol

Reactant: C#CC(=C)C(C)(N)CC
Product: C=C(N)CC.C=C=C=C
Barrier: 304 ± 3 kJ/mol
Reaction energy: 127 ± 3 kJ/mol

Reactant: C#CC(=C)C(C)(N)CC
Product: C#C[C@@]1(C)C[C@]1(N)CC
Barrier: 321 ± 9 kJ/mol
Reaction energy: 31 ± 3 kJ/mol

Reactant: C#CC(=C)C(C)(N)CC
Product: C#C[C@@]1(C)C[C@@]1(N)CC
Barrier: 326 ± 9 kJ/mol
Reaction energy: 28 ± 3 kJ/mol


Reactant: CCC(O)/C(C)=C\C=S
Product: CC/C(O)=C(C)\C=C/S
Barrier: 98 ± 3 kJ/mol
Reaction energy: -6 ± 3 kJ/mol

Reactant: CCC(O)/C(C)=C\C=S
Product: C[C@@H]1[C@H](O)[C@@]1(C)/C=C\S
Barrier: 240 ± 9 kJ/mol
Reaction energy: 55 ± 3 kJ/mol

Reactant: CCC(O)/C(C)=C\C=S
Product: C/C(=C\O)CC=S.C=C
Barrier: 255 ± 3 kJ/mol
Reaction energy: 123 ± 3 kJ/mol

Reactant: CCC(O)/C(C)=C\C=S
Product: CCC(O)C(C)=C=CS
Barrier: 267 ± 3 kJ/mol
Reaction energy: 66 ± 3 kJ/mol

Reactant: CCC(O)/C(C)=C\C=S
Product: C=C(/C=C/S)C(O)CC
Barrier: 275 ± 3 kJ/mol
Reaction energy: 17 ± 3 kJ/mol

Reactant: CCC(O)/C(C)=C\C=S
Product: C/C=C/C(C)=C\C=S.O
Barrier: 300 ± 3 kJ/mol
Reaction energy: 28 ± 3 kJ/mol


Reactant: CBN=CC
Product: BC.CC#N
Barrier: 178 ± 1 kJ/mol
Reaction energy: 154 ± 1 kJ/mol

Reactant: CBN=CC
Product: C=CNBC
Barrier: 297 ± 2 kJ/mol
Reaction energy: -27 ± 1 kJ/mol


Reactant: CC/C=C/COC(C)=O
Product: C=CC(CC)OC(C)=O
Barrier: 178 ± 2 kJ/mol
Reaction energy: -3 ± 2 kJ/mol

Reactant: CC/C=C/COC(C)=O
Product: C=C=CCC.CC(=O)O
Barrier: 273 ± 2 kJ/mol
Reaction energy: 106 ± 2 kJ/mol

Reactant: CC/C=C/COC(C)=O
Product: C=C(O)OC/C=C/CC
Barrier: 308 ± 2 kJ/mol
Reaction energy: 109 ± 2 kJ/mol

Reactant: CC/C=C/COC(C)=O
Product: C=C=O.CC/C=C/CO
Barrier: 323 ± 2 kJ/mol
Reaction energy: 169 ± 2 kJ/mol

Reactant: CC/C=C/COC(C)=O
Product: CCC1=CCOC1(C)O
Barrier: 368 ± 2 kJ/mol
Reaction energy: 18 ± 2 kJ/mol

Reactant: CC/C=C/COC(C)=O
Product: CCCC1COC(=O)C1
Barrier: 396 ± 2 kJ/mol
Reaction energy: -62 ± 2 kJ/mol


Reactant: C=C(/C=C(/C)C=S)CC
Product: CC/C(C)=C/C(C)=C=S
Barrier: 136 ± 3 kJ/mol
Reaction energy: 15 ± 3 kJ/mol

Reactant: C=C(/C=C(/C)C=S)CC
Product: C/C=C1\C=C(C)C(S)C1
Barrier: 137 ± 3 kJ/mol
Reaction energy: -71 ± 3 kJ/mol

Reactant: C=C(/C=C(/C)C=S)CC
Product: CCC1=CC(C)(C=S)C1
Barrier: 159 ± 3 kJ/mol
Reaction energy: 46 ± 3 kJ/mol

Reactant: C=C(/C=C(/C)C=S)CC
Product: CC[C@@H]1C[C@H]1C(C)=C=S
Barrier: 259 ± 9 kJ/mol
Reaction energy: 54 ± 3 kJ/mol


Reactant: C/C=C(/CC)C(N)(O)NC
Product: C/C=C(/CC)C(=N)NC.O
Barrier: 161 ± 3 kJ/mol
Reaction energy: 1 ± 3 kJ/mol

Reactant: C/C=C(/CC)C(N)(O)NC
Product: C/C=C(/CC)C(=O)NC.N
Barrier: 162 ± 3 kJ/mol
Reaction energy: -46 ± 3 kJ/mol

Reactant: C/C=C(/CC)C(N)(O)NC
Product: C/C=C/CC.C/N=C(/N)O
Barrier: 339 ± 3 kJ/mol
Reaction energy: 19 ± 3 kJ/mol


Reactant: CC[C@@H]1C[C@H](C)NCN1
Product: C=N[C@@H](C)C[C@H](N)CC
Barrier: 278 ± 3 kJ/mol
Reaction energy: 60 ± 3 kJ/mol

Reactant: CC[C@@H]1C[C@H](C)NCN1
Product: C=CCC(CC)NCN
Barrier: 314 ± 3 kJ/mol
Reaction energy: 85 ± 3 kJ/mol

Reactant: CC[C@@H]1C[C@H](C)NCN1
Product: CC[C@@H]1[CH-][C@H](C)NC[NH2+]1
Barrier: 320 ± 3 kJ/mol
Reaction energy: 298 ± 3 kJ/mol

Reactant: CC[C@@H]1C[C@H](C)NCN1
Product: CC[C@@H]1[CH-][C@H](C)[NH2+]CN1
Barrier: 321 ± 3 kJ/mol
Reaction energy: 299 ± 3 kJ/mol

Reactant: CC[C@@H]1C[C@H](C)NCN1
Product: C/C=C/CC(C)NCN
Barrier: 331 ± 3 kJ/mol
Reaction energy: 73 ± 3 kJ/mol

Reactant: CC[C@@H]1C[C@H](C)NCN1
Product: C/C=N\CNC(C)CC
Barrier: 476 ± 3 kJ/mol
Reaction energy: 76 ± 3 kJ/mol


Reactant: C=NCOC(=C)OC(=C)Br
Product: C=NCCC(=O)OC(=C)Br
Barrier: 88 ± 3 kJ/mol
Reaction energy: -131 ± 3 kJ/mol

Reactant: C=NCOC(=C)OC(=C)Br
Product: C#COCN=C.CC(=O)Br
Barrier: 229 ± 3 kJ/mol
Reaction energy: 84 ± 3 kJ/mol

Reactant: C=NCOC(=C)OC(=C)Br
Product: C#CBr.C=NCOC(C)=O
Barrier: 231 ± 3 kJ/mol
Reaction energy: 33 ± 3 kJ/mol

Reactant: C=NCOC(=C)OC(=C)Br
Product: C=C=O.C=NCOC(=C)Br
Barrier: 282 ± 3 kJ/mol
Reaction energy: 37 ± 3 kJ/mol

Reactant: C=NCOC(=C)OC(=C)Br
Product: C#CBr.C=NCOC(=C)O
Barrier: 355 ± 3 kJ/mol
Reaction energy: 144 ± 3 kJ/mol


Reactant: C=C(OC)OC#COC
Product: C#COC.COC=C=O
Barrier: 207 ± 2 kJ/mol
Reaction energy: 50 ± 2 kJ/mol

Reactant: C=C(OC)OC#COC
Product: C=C=O.COC(C)=C=O
Barrier: 283 ± 2 kJ/mol
Reaction energy: -148 ± 2 kJ/mol

Reactant: C=C(OC)OC#COC
Product: C#COC.COC#CO
Barrier: 299 ± 2 kJ/mol
Reaction energy: 173 ± 2 kJ/mol


Reactant: C=C(N)CSC(C)PN
Product: C=C(C)N.CC(=S)PN
Barrier: 164 ± 3 kJ/mol
Reaction energy: 72 ± 3 kJ/mol

Reactant: C=C(N)CSC(C)PN
Product: C[C@@H]1SC[C@H](N)CP1N
Barrier: 205 ± 3 kJ/mol
Reaction energy: -85 ± 3 kJ/mol

Reactant: C=C(N)CSC(C)PN
Product: C/C(N)=C/SC(C)PN
Barrier: 242 ± 9 kJ/mol
Reaction energy: -18 ± 3 kJ/mol

Reactant: C=C(N)CSC(C)PN
Product: CC(=N)CSC(C)PN
Barrier: 289 ± 3 kJ/mol
Reaction energy: -6 ± 3 kJ/mol

Reactant: C=C(N)CSC(C)PN
Product: C=C(CSCC)NPN
Barrier: 357 ± 3 kJ/mol
Reaction energy: -23 ± 3 kJ/mol


Reactant: CO[C@@H]1NCO[C@H]1F
Product: CO.FC1C=NCO1
Barrier: 245 ± 2 kJ/mol
Reaction energy: 63 ± 2 kJ/mol

Reactant: CO[C@@H]1NCO[C@H]1F
Product: COC1=COCN1.F
Barrier: 276 ± 2 kJ/mol
Reaction energy: 108 ± 2 kJ/mol

Reactant: CO[C@@H]1NCO[C@H]1F
Product: CNCOC(F)C=O
Barrier: 315 ± 2 kJ/mol
Reaction energy: 31 ± 2 kJ/mol

Reactant: CO[C@@H]1NCO[C@H]1F
Product: CO/C(=C\F)NCO
Barrier: 424 ± 3 kJ/mol
Reaction energy: 82 ± 2 kJ/mol